Computed reactions, easiest found (gas phase, electronic energies; reactants and products apart; closed-shell steps only)

CC(C)(F)Br

| product | barrier (kcal/mol) | reaction energy (kcal/mol) | kind |
|---|---|---|---|
| Br.C=C(C)F | 49.8 ± 0.4 | 22.2 ± 0.4 | loss of hydrogen bromide |
| C=C(C)Br.F | 65.1 ± 0.4 | 17.7 ± 0.3 | loss of hydrogen fluoride |
| CC(F)CBr | 71.3 ± 0.4 | 3.4 ± 0.3 |  |
| C[C-](C)[Br+]F | 83.7 ± 0.4 | 73.6 ± 0.6 | [1,2] shift of a group |
| CC(Br)CF | 95.9 ± 0.4 | 4.8 ± 0.3 |  |
| FC1(Br)CC1.[H][H] | 120.1 ± 2.0 | 53.9 ± 0.3 | loss of hydrogen |


C=NC1(C)[BH2-][NH2+]1.NC(N)(N)CO

| product | barrier (kcal/mol) | reaction energy (kcal/mol) | kind |
|---|---|---|---|
| C[C@@]1(NC[C@@H](O)C(N)(N)N)[BH2-][NH2+]1 | 85.0 ± 0.8 | -20.7 ± 0.8 | addition |


CC(C)[C@@H]1CC=C=C[C@@H]1C

| product | barrier (kcal/mol) | reaction energy (kcal/mol) | kind |
|---|---|---|---|
| C=C=CC/C(=C\C)C(C)C | 54.3 ± 0.4 | -9.2 ± 0.4 |  |